Substituent effects on [R]C1=CC(=O)C=CC1=O with hydrogen chloride (addition), computed (gas phase, no zero-point energy; relative to separate molecules; lowest routes found; from a machine-learned potential, ±3 kJ/mol)

R = acetamido: CC(=O)NC1=CC(=O)C=CC1=O.Cl → CC(=O)NC1=CC(O)(Cl)C=CC1=O

barrier, kJ/mol
Cl.O=C1C=CC(=O)C(c2cccs2)=C1 → O=C1C=CC(O)(Cl)C=C1c1cccs1: 84
CP(C)C1=CC(=O)C=CC1=O.Cl → CP(C)C1=CC(O)(Cl)C=CC1=O: 98
C#CC1=CC(=O)C=CC1=O.Cl → C#CC1=CC(O)(Cl)C=CC1=O: 99
Cl.O=C1C=CC(=O)C(F)=C1 → O=C1C=CC(O)(Cl)C=C1F: 99
Cl.O=CC1=CC(=O)C=CC1=O → O=CC1=CC(O)(Cl)C=CC1=O: 99
Cl.O=C1C=CC(=O)C=C1 → O=C1C=CC(O)(Cl)C=C1: 101
Cl.NC(=O)C1=CC(=O)C=CC1=O → NC(=O)C1=CC(O)(Cl)C=CC1=O: 102
CC(=O)NC1=CC(=O)C=CC1=O.Cl → CC(=O)NC1=CC(O)(Cl)C=CC1=O: 129